Calculated barriers (electronic energies, gas phase; relative to separate molecules; closed-shell steps only; machine-learned potential, ±2 kJ/mol)

{"reactant": "N[Si]1(CS)CN1.ON1C/C1=C/S", "reactions_kj_mol": [{"product": "ON1C[C@@]1(CS)N[Si@]1(CS)CN1", "barrier": 197, "type": "addition"}]}
{"reactant": "NOC1COCN1", "reactions_kj_mol": [{"product": "C1=NCOC1.NO", "barrier": 230}, {"product": "C=NC(CO)ON", "barrier": 284}, {"product": "NOC1[CH-]OC[NH2+]1", "barrier": 367, "type": "hydrogen shift"}]}
{"reactant": "F[C@@H]1O[C@@H]1Cl.OC1(S)NO1", "reactions_kj_mol": [{"product": "O[C@@H](F)[C@@H](Cl)O[C@]1(S)NO1", "barrier": 183}]}